[4+2] cycloaddition, calculated barrier (electronic energies, gas phase; relative to separate molecules; ±0.7 kcal/mol)

barrier in kcal/mol
- C#CCO.c1c[nH]cn1 → OCC1=C[C@@H]2N=C[C@H]1N2: 29.8
- C1=CCC=C1.OCc1ccncc1 → OCC1=CC=N[C@@H]2[C@H]1[C@H]1C=C[C@@H]2C1: 30.8
- C#N.OCc1ccco1 → OC[C@@]12C=C[C@@H](N=C1)O2: 31.8
- C=CC=C.OCOc1ccccc1 → OCOC1=C[C@@H]2CC=CC[C@@H]2C=C1: 39.9
- OCc1ccc(Cl)cc1.c1ccoc1 → OCC1=C[C@@H]2C(Cl)=C[C@H]1[C@@H]1C=CO[C@@H]12: 40.1
- NC(=O)CO.c1ccoc1 → N[C@@]1(CO)O[C@H]2C=C[C@@H]1O2: 41.0